Calculated reactions (electronic energies, gas phase; relative to separate molecules; closed-shell steps only; from a machine-learned potential)

Brc1ccccn1.C=P(C)(C)C

| product | barrier (kcal/mol) | kind |
|---|---|---|
| CP1(C)(C)CC2C=CC1(Br)N=C2 | 20.9 ± 0.9 | [4+2] cycloaddition |
| C=P(C)(C)C[C@H]1C=C[C@H](Br)N=C1 | 72.5 ± 0.9 | addition |
| C=P(C)(C)CC1C=CNC(Br)=C1 | 83.7 ± 0.8 | addition |

---

OB(O)c1ccccn1.c1cc[nH]c1

| product | barrier (kcal/mol) | kind |
|---|---|---|
| OB(O)C1=N[C@H]2C=C[C@@H]1[C@@H]1NC=C[C@@H]12 | 40.3 ± 1.0 | [4+2] cycloaddition |
| OB(O)[C@]12C=C[C@H](C=N1)[C@@H]1NC=C[C@@H]12 | 40.9 ± 1.0 | [4+2] cycloaddition |
| OB(O)c1ccc(C2C=CCN2)cn1 | 62.2 ± 1.0 | addition |

---

CC1=NN(C)CC1(C)O

| product | barrier (kcal/mol) | kind |
|---|---|---|
| Cc1cn(C)nc1C.O | 55.8 ± 0.6 | loss of water |
| C[C@H]1N=[N+](C)C[C@]1(C)[O-] | 62.7 ± 0.7 | [1,3] hydrogen shift |
| C=C1CN(C)N=C1C.O | 64.9 ± 0.7 | loss of water |
| C=NCC(C)(O)C(C)=N | 76.2 ± 0.6 |  |
| C.CC1=NN(C)CC1=O | 86.6 ± 0.7 | loss of methane |
| CC(=O)/C(C)=N\N(C)C | 89.9 ± 0.6 |  |

---

C/C=C(\CO)CCCN

| product | barrier (kcal/mol) | kind |
|---|---|---|
| C=CC/C(=C/C)CO.N | 73.4 ± 0.6 | loss of ammonia |
| NCCCC1(CO)CC1 | 74.5 ± 2.1 |  |
| C/C=C/CCCN.C=O | 87.5 ± 0.6 | loss of formaldehyde |
| C/C=C(/CC)CO.C=N | 105.9 ± 0.7 |  |